[1,3] shift of a group, calculated barrier (gas phase, no zero-point energy; closed-shell steps only; from a machine-learned potential)

(barrier; kcal/mol)
- S=C/C=C1\NO1 → O=C1NC1C=S: 11.5 ± 2.2
- CBOC(C)F → C/C=[O+]/[BH-](C)F: 25.3 ± 0.4
- BrC1N=CCO1 → BrC1COC=N1: 33.3 ± 0.4
- C=C1OC(C=O)=CC1F → C=C1[C@@H](C(=O)C=O)[C@H]1F: 70.3 ± 0.6
- CC/C(=N/CO)C(S)N(C)C → C=N[C@@](O)(CC)[C@@H](S)N(C)C: 70.9 ± 0.8
- CC1(N=C=O)CSC1 → CC1=NC(=O)CSC1: 73.2 ± 0.6